Computed barriers and reaction energies (gas phase, no zero-point energy; products apart; machine-learned potential)

reactant: C=C[N:1](C)[N:2]=[S:3]
product: C=C[N:1](C)[S:3]#[N:2]
bonds: broken N1–N2; formed N1–S3
barrier: 191 ± 9 kJ/mol
reaction energy: 15 ± 2 kJ/mol

reactant: C=C[N:1](N=[S:3])[CH3:2]
product: C=C/[N:1]=N/[S:3][CH3:2]
bonds: broken N1–C2; formed C2–S3
barrier: 228 ± 2 kJ/mol
reaction energy: -14 ± 2 kJ/mol

reactant: C=[CH:1][N:2](C)[N:3]=S
product: C=[CH:1]/[N+:3]([S-])=[N:2]/C
bonds: broken C1–N2; formed C1–N3
barrier: 234 ± 2 kJ/mol
reaction energy: 12 ± 2 kJ/mol

reactant: C=C[N:1]([CH3:2])[N:3]=S
product: C=C/[N:1]=[N+:3](\[S-])[CH3:2]
bonds: broken N1–C2; formed C2–N3
barrier: 313 ± 2 kJ/mol
reaction energy: 2 ± 2 kJ/mol

reactant: C[N:3](N=[S:4])[CH:2]=[CH2:1]
product: C/[N:3]=N\[SH:4].[CH:1]#[CH:2]
bonds: broken C1–H5, C2–N3; formed S4–H5
barrier: 335 ± 2 kJ/mol
reaction energy: 169 ± 2 kJ/mol